Calculated reaction energies (gas phase, electronic energies; products apart; closed-shell steps only; machine-learned potential, ±0.6 kcal/mol)

reactant: CC1=C[NH:1]C[S:2]C1=S
product: CC1=C([S-])[SH+:2]C[N:1]=C1
bonds: broken N1–H3; formed S2–H3
reaction energy: 38 kcal/mol

reactant: CC1=C[NH:1][CH2:2][S:3][C:4]1=S
product: CC(C=[NH:1])=[C:4]=S.[CH2:2]=[S:3]
bonds: broken N1–C2, S3–C4
reaction energy: 52 kcal/mol

reactant: CC1=[CH:1]N[CH2:2]SC1=S
product: CC1=C([S-])S[CH:2]=[NH+][CH2:1]1
bonds: broken C2–H3; formed C1–H3
reaction energy: 26 kcal/mol